Calculated barriers for different R in [R]C=CC=O with formic acid (addition) (gas phase, no zero-point energy; relative to separate molecules; lowest routes found)

R = difluoromethyl: O=C/C=C/C(F)F.O=CO → O=CCC(OC=O)C(F)F

barrier, eV
C=CC=O.O=CO → O=CCCOC=O: 1.36 ± 0.01
CP(C)/C=C/C=O.O=CO → CP(C)C(CC=O)OC=O: 1.42 ± 0.03
C=CC/C=C/C=O.O=CO → C=CCC(CC=O)OC=O: 1.44 ± 0.02
O=C/C=C/C(F)F.O=CO → O=CCC(OC=O)C(F)F: 1.48 ± 0.03
O=C/C=C/C(F)(F)F.O=CO → O=CCC(OC=O)C(F)(F)F: 1.52 ± 0.03
NC(=O)/C=C/C=O.O=CO → NC(=O)C(CC=O)OC=O: 1.57 ± 0.03
COC(=O)/C=C/C=O.O=CO → COC(=O)C(CC=O)OC=O: 1.62 ± 0.02